Calculated reactions (gas phase, no zero-point energy; machine-learned potential, ±0.6 kcal/mol)

product, barrier (kcal/mol)

Reactions of CON/C(O)=C(\C)S
C=O.CC(S)C(=N)O	21.9
CC(S)=C=O.CON	44.3
CONC(=O)C(C)=S.[H][H]	56.3